[1,6] hydrogen shift: 6 computed examples (gas phase, no zero-point energy; from a machine-learned potential, ±2 kJ/mol)

barrier, reaction energy in kJ/mol
- C=C([BH2-]C1C=[NH+]C(=N)C1)C#CO → CC([BH2-]C1C=NC(=N)C1)=C=C=[OH+]: 125, +62
- CC#CC(Cl)C[O-] → [CH2-]C#CC(Cl)CO: 89, -6
- CC(=O)OC(Cl)C[O-] → C=C([O-])OC(Cl)CO: 36, -38
- CC(=O)CC(Cl)C[O-] → C=C([O-])CC(Cl)CO: 30, -47
- CC(=O)NC(Cl)C[O-] → C=C([O-])NC(Cl)CO: 95, +23
- O=C=C=C1CCPC(=O)N1O → O=C1PCCC(C#CO)=[N+]1[O-]: 211, +152